Computed reactions and barriers (gas phase, no zero-point energy; closed-shell steps only; from a machine-learned potential)

C[C@@]12C/C(=[CH:1]/C)[O:4][C@@H:3]1[CH2:2]2>>CC1(CC([CH2:1]C)=[O:4])[CH:2]=[CH:3]1
broken C2–H5, C3–O4; formed C1–H5
reaction energy 24.3 ± 0.4 kcal/mol, barrier 63.3 ± 0.4 kcal/mol

C/C=C1/C[C@@:1]2(C)[CH2:2][C@H:3]2O1>>C/C=C1/C[C:1](C)=[C:3]([CH3:2])O1
broken C1–C2, C3–H4; formed C2–H4
reaction energy -15.2 ± 0.4 kcal/mol, barrier 66.5 ± 0.4 kcal/mol

C[C@]12C/C(=C/[CH3:1])[O:3][C@H:2]1C2>>CC1(CC(C=[CH2:1])=[O:3])C[CH2:2]1
broken C1–H4, C2–O3; formed C2–H4
reaction energy -0.8 ± 0.4 kcal/mol, barrier 79.3 ± 2.0 kcal/mol

C/C=[C:1]1/[CH2:2][C@]2(C)C[C@@H]2[O:3]1>>CC=[C:1]=[CH:2][C@]1(C)C[C@@H]1[OH:3]
broken C1–O3, C2–H4; formed O3–H4
reaction energy 25.3 ± 0.4 kcal/mol, barrier 93.4 ± 0.4 kcal/mol

C/C=C1/C[C@:1]2(C)[CH2:2][C@@H:3]2O1>>C/C=C1/C[C:1](C)=[CH:2][CH2:3]O1
broken C1–C3, C2–H4; formed C3–H4
reaction energy -8.5 ± 0.4 kcal/mol, barrier 97.4 ± 0.4 kcal/mol